Ring opening, calculated barrier and reaction energy (gas phase, electronic energies; closed-shell steps only; from a machine-learned potential)

(barrier, reaction energy; kcal/mol)
CCC(=S)C1CN1 → C=[NH+]/C=C(\[S-])CC: 36 ± 1, 0 ± 1
COCC1=NCOC=C1 → C=N/C(=C\C=O)COC: 20 ± 1, 10 ± 1
N#CC1=NOCN1 → C=[NH+]/C(C#N)=N\[O-]: 46 ± 1, 27 ± 1
O=NCOC1(N=O)CS1 → O=NCOC(C[S-])=[N+]=O: 34 ± 2, 28 ± 2